Computed reactions, easiest found (electronic energies, gas phase; reactants and products apart; closed-shell steps only; from a machine-learned potential)

**C[C@@H]1[C@H](N)OCC[C@@]1(O)N=O**

| product | reaction energy (kJ/mol) | barrier (kJ/mol) |
|---|---|---|
| C[C@H](C=N)[C@@](O)(CCO)N=O | +70 ± 3 | 274 ± 3 |
| C=C[C@@](O)(N=O)[C@H](C)[C@H](N)O | +72 ± 3 | 329 ± 3 |
| C[C@H]1C(N=O)=CCO[C@H]1N.O | +74 ± 3 | 360 ± 3 |
| CCO[C@@H](N)[C@@H](C)C(=O)N=O | +66 ± 9 | 399 ± 3 |
| CCC(O)(CCOC=N)N=O | +42 ± 3 | 440 ± 3 |

**C=C(N)COP.O=CC1SC1=O**

| product | reaction energy (kJ/mol) | barrier (kJ/mol) |
|---|---|---|
| C=C(COP)N[C@@H](O)[C@@H]1SC1=O | -50 ± 4 | 145 ± 4 |